Calculated reaction energies (gas phase, no zero-point energy; products apart; from a machine-learned potential, ±0.6 kcal/mol)

CCN=[C:2]=C(C=[CH2:1])SN>>CC/N=[C:2]1/C(SN)=C[CH2:1]1
formed C1–C2
ΔE = 0 kcal/mol

C=CC(=[C:1]=NCC)[S:2][NH2:3]>>C=CC(/[C:1](=N/CC)[NH2:3])=[S:2]
broken S2–N3; formed C1–N3
ΔE = -26 kcal/mol

C[CH2:3]N=[C:2]=C(C=[CH2:1])SN>>C[CH:3]1N=[C:2]1/C(=C\[CH3:1])SN
broken C3–H4; formed C1–H4, C2–C3
ΔE = 8 kcal/mol

CCN=C=C(S[NH2:3])[CH:2]=[CH2:1]>>CCN=C=C1S[NH:3][CH2:1][CH2:2]1
broken N3–H4; formed C1–N3, C2–H4
ΔE = -5 kcal/mol

C=CC(SN)=[C:1]=N[CH2:2]C>>C=C/C(SN)=[CH:1]/N=[CH:2]/C
broken C2–H3; formed C1–H3
ΔE = -7 kcal/mol

* * *

CC([CH2:3][O:2]C=[CH2:1])=[S:4]>>CC(=[CH2:3])[S:4][CH2:1]C=[O:2]
broken O2–C3; formed C1–S4
ΔE = -14 kcal/mol

C[C:3](CO[CH:2]=[CH2:1])=[S:4]>>C[C@:3]12CO[C@H:2]([CH2:1]1)[S:4]2
formed C1–C3, C2–S4
ΔE = -7 kcal/mol

C(O[CH:2]=[CH2:1])C([CH3:3])=[S:4]>>C1O[CH:2]([CH3:1])[S:4]C1=[CH2:3]
broken C3–H5; formed C1–H5, C2–S4
ΔE = -15 kcal/mol

C=[CH:1][O:2][CH2:3]C(C)=[S:4]>>C=[C:1]=[O:2].CC(=[CH2:3])[SH:4]
broken C1–H5, O2–C3; formed S4–H5
ΔE = 7 kcal/mol

C=CO[CH2:1]C(C)=[S:2]>>C=CO/[CH:1]=C(\C)[SH:2]
broken C1–H3; formed S2–H3
ΔE = 3 kcal/mol